Calculated relative energies of isomers, kcal/mol (gas phase, electronic energies; best shapes found; machine-learned potential, ±0.6 kcal/mol)

[O+]#CNCO  0
O=C=NC[OH2+]  9
OCN=C=[OH+]  15

CC[C@H]1CN=C[C@@H]1N  0
C=C(CC)/C(N)=C\N  13
C=C(CC)C(N)C=N  13
CC[C@H]1C[C@]1(N)C=N  15
C=C(CC)[C@H]1N[C@@H]1N  26
CC[C@]12CN[C@H]1[C@@H]2N  39

N#CCC1NCCCO1  0
OCCCn1cccn1  6
N#C/C=C\NCCCO  9
N#CC/C=N/CCCO  12

F/C=N/CCl  0
FC/N=C/Cl  3
C=NC(F)Cl  7
F/N=C/CCl  40